Computed reactions, easiest found (electronic energies, gas phase; reactants and products apart; closed-shell steps only; from a machine-learned potential)

reactant: ClC1=CCSC1
product: C=CC1(Cl)CS1
reaction energy: 19.2 ± 0.4 kcal/mol
barrier: 59.1 ± 2.0 kcal/mol

reactant: ClC1=CCSC1
product: Clc1ccsc1.[H][H]
reaction energy: 15.9 ± 0.4 kcal/mol
barrier: 64.2 ± 0.4 kcal/mol

reactant: ClC1=CCSC1
product: C=CC(Cl)C=S
reaction energy: 20.4 ± 0.4 kcal/mol
barrier: 66.0 ± 0.4 kcal/mol

reactant: ClC1=CCSC1
product: ClC1C=CCS1
reaction energy: 0.1 ± 0.4 kcal/mol
barrier: 80.5 ± 2.0 kcal/mol

reactant: ClC1=CCSC1
product: ClCC1=CCS1
reaction energy: 17.6 ± 0.4 kcal/mol
barrier: 83.7 ± 0.4 kcal/mol

* * *

reactant: C=C=C(C)/C(Cl)=C/C
product: C=C1C(C)=C(Cl)C1C
reaction energy: -9.5 ± 0.6 kcal/mol
barrier: 31.1 ± 0.6 kcal/mol

reactant: C=C=C(C)/C(Cl)=C/C
product: C#C/C(C)=C(/Cl)CC
reaction energy: -1.3 ± 0.6 kcal/mol
barrier: 49.3 ± 0.6 kcal/mol

reactant: C=C=C(C)/C(Cl)=C/C
product: C=CC1(Cl)C(C)=C1C
reaction energy: 9.9 ± 0.6 kcal/mol
barrier: 58.2 ± 0.6 kcal/mol

reactant: C=C=C(C)/C(Cl)=C/C
product: C#CC(C)=C=CC.Cl
reaction energy: 31.2 ± 0.6 kcal/mol
barrier: 62.4 ± 0.6 kcal/mol

reactant: C=C=C(C)/C(Cl)=C/C
product: C=C/C(C)=C(/Cl)C=C
reaction energy: -13.7 ± 0.6 kcal/mol
barrier: 67.4 ± 0.6 kcal/mol

reactant: C=C=C(C)/C(Cl)=C/C
product: C=C1C/C1=C(/Cl)CC
reaction energy: 14.5 ± 0.6 kcal/mol
barrier: 74.4 ± 2.1 kcal/mol

reactant: C=C=C(C)/C(Cl)=C/C
product: CC#CC.CC#CCl
reaction energy: 41.9 ± 0.6 kcal/mol
barrier: 78.3 ± 0.6 kcal/mol

* * *

reactant: C=C1CC(C#CNO)CN1
product: C=C1CC(C=C=[NH+][O-])CN1
reaction energy: 5.7 ± 0.7 kcal/mol
barrier: 55.8 ± 0.7 kcal/mol

reactant: C=C1CC(C#CNO)CN1
product: CC1=NCC(C#CNO)C1
reaction energy: -8.2 ± 0.7 kcal/mol
barrier: 64.7 ± 0.7 kcal/mol

* * *

reactant: B1N=C=CNO1.CC(Cl)=C1CC1
product: C=C(Cl)C1(N2BONC=C2)CC1
reaction energy: -69.0 ± 0.8 kcal/mol
barrier: 16.5 ± 0.8 kcal/mol

* * *

reactant: CSCC(N)N
product: CSCC=N.N
reaction energy: 12.1 ± 0.4 kcal/mol
barrier: 55.7 ± 0.4 kcal/mol

reactant: CSCC(N)N
product: CS/C=C/N.N
reaction energy: 13.6 ± 0.4 kcal/mol
barrier: 64.5 ± 0.4 kcal/mol

reactant: CSCC(N)N
product: CSC.N=CN
reaction energy: 9.8 ± 0.4 kcal/mol
barrier: 71.1 ± 0.4 kcal/mol

reactant: CSCC(N)N
product: C=C(N)N.CS
reaction energy: 14.0 ± 0.4 kcal/mol
barrier: 73.8 ± 0.5 kcal/mol

* * *

reactant: C=C(NN)C(O)=S
product: C/C(=[NH+]\N)C(=O)[S-]
reaction energy: 3.7 ± 0.5 kcal/mol
barrier: 31.5 ± 0.5 kcal/mol

reactant: C=C(NN)C(O)=S
product: C/C(=N/N)C(O)=S
reaction energy: -7.5 ± 0.5 kcal/mol
barrier: 60.2 ± 0.5 kcal/mol

reactant: C=C(NN)C(O)=S
product: C=C1NNC1=S.O
reaction energy: 26.0 ± 0.5 kcal/mol
barrier: 71.5 ± 0.5 kcal/mol

* * *

reactant: CCC(C=O)O/C(N)=N\C
product: CCC(C=O)OC(=N)NC
reaction energy: -4.9 ± 0.7 kcal/mol
barrier: 45.7 ± 0.7 kcal/mol

reactant: CCC(C=O)O/C(N)=N\C
product: C=N[C@]1(N)OC[C@H](CC)O1
reaction energy: 1.0 ± 0.7 kcal/mol
barrier: 46.9 ± 0.7 kcal/mol

reactant: CCC(C=O)O/C(N)=N\C
product: CCC(O)C=O.CN=C=N
reaction energy: 18.3 ± 0.7 kcal/mol
barrier: 57.6 ± 0.7 kcal/mol

reactant: CCC(C=O)O/C(N)=N\C
product: C/N=C(/N)O/C=C/O.C=C
reaction energy: 38.7 ± 0.7 kcal/mol
barrier: 63.9 ± 0.7 kcal/mol

* * *

reactant: CC[C@]1(C)CC[C@@]1(C)O
product: CCC1(C)CC=C1C.O
reaction energy: 16.7 ± 0.4 kcal/mol
barrier: 72.3 ± 0.4 kcal/mol

reactant: CC[C@]1(C)CC[C@@]1(C)O
product: C=C1CCC1(C)CC.O
reaction energy: 16.9 ± 0.4 kcal/mol
barrier: 72.4 ± 0.4 kcal/mol

reactant: CC[C@]1(C)CC[C@@]1(C)O
product: CCC(C)CCC(C)=O
reaction energy: -14.3 ± 0.4 kcal/mol
barrier: 72.8 ± 0.4 kcal/mol

reactant: CC[C@]1(C)CC[C@@]1(C)O
product: CCC(C)(CC)C(C)=O
reaction energy: -15.1 ± 0.4 kcal/mol
barrier: 72.9 ± 0.4 kcal/mol

reactant: CC[C@]1(C)CC[C@@]1(C)O
product: C.CCC1(C)CCC1=O
reaction energy: 7.0 ± 0.4 kcal/mol
barrier: 88.6 ± 0.4 kcal/mol

* * *

reactant: OCC1(O)COCCO1
product: O=C(CO)COCCO
reaction energy: 5.3 ± 0.4 kcal/mol
barrier: 46.4 ± 0.4 kcal/mol

reactant: OCC1(O)COCCO1
product: O.OCC1=COCCO1
reaction energy: 15.0 ± 0.4 kcal/mol
barrier: 61.5 ± 0.4 kcal/mol

reactant: OCC1(O)COCCO1
product: O.O/C=C1/COCCO1
reaction energy: 16.0 ± 0.4 kcal/mol
barrier: 71.4 ± 0.4 kcal/mol

reactant: OCC1(O)COCCO1
product: C=COCC(O)(O)CO
reaction energy: 6.0 ± 0.4 kcal/mol
barrier: 83.7 ± 0.4 kcal/mol

reactant: OCC1(O)COCCO1
product: C=COC(O)(CO)CO
reaction energy: 8.9 ± 0.4 kcal/mol
barrier: 85.0 ± 0.4 kcal/mol

* * *

reactant: S=C=C1O[C@H]2S[C@@H]12
product: O=C(C#[S+])/C=C/[S-]
reaction energy: -9.1 ± 2.1 kcal/mol
barrier: 24.9 ± 0.5 kcal/mol

reactant: S=C=C1O[C@H]2S[C@@H]12
product: O=CC1SC1=C=S
reaction energy: -24.7 ± 0.5 kcal/mol
barrier: 44.6 ± 2.1 kcal/mol

* * *

reactant: CN/C(C)=C\N(C)F
product: C/N=C/C(C)=N/C.F
reaction energy: -36.3 ± 0.6 kcal/mol
barrier: 2.5 ± 0.6 kcal/mol

* * *

reactant: C=CC(=C)C/N=C/C
product: C=CC(=C)C.CC#N
reaction energy: -3.6 ± 0.6 kcal/mol
barrier: 45.9 ± 0.6 kcal/mol